Reactions found by calculation (electronic energies, gas phase; reactants and products apart; closed-shell steps only; machine-learned potential)

reactant: CC[Si](C)(C[SiH2:1]C)[N:2]=[O:3]
product: CC[Si@@]1(C)C[Si@H:1](C)[O:3][NH:2]1
bonds: broken Si1–H4; formed Si1–O3, N2–H4
reaction energy: -2.63 ± 0.09 eV
barrier: 1.03 ± 0.09 eV

reactant: CC[Si:1](C)(C[SiH2:2]C)[N:3]=[O:4]
product: CC[Si@@:1]1(C)C[Si@@H:2](C)[NH:3][O:4]1
bonds: broken Si1–N3, Si2–H5; formed Si1–O4, Si2–N3, N3–H5
reaction energy: -2.65 ± 0.09 eV
barrier: 1.22 ± 0.09 eV

reactant: CC[Si:1](C)(N=O)[CH2:2][SiH2:3]C
product: CC[SiH:1](C)N=O.C[SiH:3]=[CH2:2]
bonds: broken Si1–C2, Si3–H4; formed Si1–H4
reaction energy: +2.47 ± 0.09 eV
barrier: 2.82 ± 0.09 eV

reactant: C[C@H]1[C@H](Cl)CC(=[CH2:1])[N:2]1[OH:3]
product: C[C@H]1[C@H](Cl)CC([CH2:1][OH:3])=[N:2]1
bonds: broken N2–O3; formed C1–O3
reaction energy: -1.66 ± 0.03 eV
barrier: 2.02 ± 0.03 eV

reactant: O[N:4]1C(=[CH2:1])C[C@@H](Cl)[C@@H:2]1[CH3:3]
product: O/[N:4]=C(/CC(Cl)[CH:2]=[CH2:3])[CH3:1]
bonds: broken C2–N4, C3–H5; formed C1–H5
reaction energy: +0.17 ± 0.03 eV
barrier: 2.51 ± 0.03 eV

reactant: C[C@@H:1]1CCOC2=CC[C@@:2]21[Cl:3]
product: C[C:1]1=[C:2]2CC=C2OCC1.[ClH:3]
bonds: broken C1–H4, C2–Cl3; formed Cl3–H4
reaction energy: +0.69 ± 0.03 eV
barrier: 1.92 ± 0.03 eV

reactant: C[C@H]1[C@@]2(Cl)C[CH:4]=C2[O:3][CH2:2][CH2:1]1
product: C[C@@H]([C@@]1(Cl)C[CH2:4]C1=[O:3])[CH:1]=[CH2:2]
bonds: broken C1–H5, C2–O3; formed C4–H5
reaction energy: -0.28 ± 0.03 eV
barrier: 2.37 ± 0.03 eV

reactant: Cl[C@:4]12C[CH:3]=C1OCC[C@H:2]2[CH3:1]
product: Cl[C:4]1=C(OCC[CH:2]=[CH2:1])[CH2:3]C1
bonds: broken C1–H5, C2–C4; formed C3–H5
reaction energy: +0.75 ± 0.03 eV
barrier: 2.71 ± 0.03 eV

reactant: C[C@@H]1CCO[C:1]2=[CH:2][CH2:3][C@:4]12Cl
product: CC(CCO[C:1]#[CH:2])[C:4](Cl)=[CH2:3]
bonds: broken C1–C4, C2–C3
reaction energy: +1.43 ± 0.03 eV
barrier: 3.91 ± 0.09 eV

reactant: CC/[N:1]=C(\C(F)(Cl)OC)[CH3:2]
product: CC[NH:1]C(C(F)(Cl)OC)=[CH2:2]
bonds: broken C2–H3; formed N1–H3
reaction energy: +0.01 ± 0.03 eV
barrier: 3.13 ± 0.03 eV

reactant: C=CC(S[S:2][Cl:3])=[CH2:1]
product: C=CC(=S=[S:2])[CH2:1][Cl:3]
bonds: broken S2–Cl3; formed C1–Cl3
reaction energy: +0.05 ± 0.02 eV
barrier: 1.60 ± 0.09 eV

reactant: C=CC(=[CH2:1])[S:2][S:3]Cl
product: C=CC([CH2:1][S:3]Cl)=[S:2]
bonds: broken S2–S3; formed C1–S3
reaction energy: +0.27 ± 0.02 eV
barrier: 1.66 ± 0.02 eV

reactant: ClSSC(C=[CH2:1])=[CH2:2]
product: ClSSC1=C[CH2:1][CH2:2]1
bonds: formed C1–C2
reaction energy: +0.34 ± 0.02 eV
barrier: 1.85 ± 0.02 eV

reactant: F[C:3](Cl)=[C:4]1CC1.Nc1n[cH:1]o[c:2]1N
product: NC1=N[C@@H:1]2O[C@@:2]1(N)[C@:3](F)(Cl)[C:4]21CC1
bonds: formed C1–C4, C2–C3
reaction energy: -1.64 ± 0.04 eV
barrier: 0.62 ± 0.04 eV